Calculated barriers (electronic energies, gas phase; relative to separate molecules)

C[N:1]1[S:2][C@:3]12[O:4][C@@:5]2(C)[Cl:6] → C/[N:1]=[C:3](/[S:2][Cl:6])[C:5](C)=[O:4] (rearrangement): broken N1-S2, C3-O4, C5-Cl6; formed S2-Cl6; Ea = 28.6 ± 0.6 kcal/mol

C[C@@]1(Cl)O[C@@]12[N:2]([CH3:1])[S:3]2 → C[C@@]1(Cl)O[C@]1([N:2]=[CH2:1])[SH:3] (rearrangement): broken C1-H4, N2-S3; formed S3-H4; Ea = 45.1 ± 2.1 kcal/mol

CN1S[C@]12[O:1][C@:2]2(Cl)[CH3:3] → CN1SC1([OH:1])[C:2](Cl)=[CH2:3] (rearrangement): broken O1-C2, C3-H4; formed O1-H4; Ea = 56.1 ± 0.8 kcal/mol

FC[c:1]1scc[cH:2]1.[O+](=[O:3])[O-:4] → FC[C@:1]12SC=C[C@H:2]1[O:3]O[O:4]2 ([3+2] cycloaddition): formed C1-O4, C2-O3; Ea = 6.5 ± 0.8 kcal/mol

FCc1c[cH:1][cH:2]s1.[O+](=[O:3])[O-:4] → FCC1=C[C@@H:1]2[C@H:2](S1)[O:3]O[O:4]2 ([3+2] cycloaddition): formed C1-O4, C2-O3; Ea = 8.3 ± 0.8 kcal/mol

FCc1c[cH:1]cs1.[O+](=[O:2])[O-:3] → FCc1c[c:1]([O:2]O[OH:3])cs1 (addition): broken C1-H4; formed C1-O2, H4-O3; Ea = 36.6 ± 2.1 kcal/mol